Computed reactions and their energies (gas phase, electronic energies; reactants and products apart; machine-learned potential, ±0.6 kcal/mol)

From CC(=C=S)OO.CNC1(C)CO1
* C/[NH+]=C(\C)CO/C([S-])=C(\C)OO, ΔE -27.4 kcal/mol


From C=N/C(C#N)=N/N
* N#CC1=NCN1N, ΔE 17.7 kcal/mol
* [CH]/N=C(/C#N)NN, ΔE 41.6 kcal/mol
* C=NC#N.N#CN, ΔE -3.3 kcal/mol
* C#N.N=C=C=NN, ΔE 47.6 kcal/mol


From O=C=C=NC1(Cl)CCN1
* ClC1=NCC1.N#CC=O, ΔE -17.0 kcal/mol
* Cl.O=C=C=NC1=NCC1, ΔE 13.7 kcal/mol
* ClC1=CCN1.N#CC=O, ΔE -5.6 kcal/mol
* OC1=C=NC2(Cl)CCN12, ΔE 8.6 kcal/mol